Computed reactant, transition state and product (electronic energies, gas phase; from a machine-learned potential, ±0.7 kcal/mol)

C=C1SCO[C@@]1(C)[C@H]1CS1 → C=CSCC1=C(C)OCS1

Reactant (Å):
C 0.99 -1.43 1.36
C 0.14 -1.10 0.39
S -1.11 -2.16 -0.24
C -1.10 -1.18 -1.76
O -0.89 0.15 -1.38
C 0.10 0.24 -0.34
C 1.45 0.57 -0.96
C -0.41 1.40 0.50
C -1.24 1.19 1.70
S 0.42 1.87 2.04
H 0.97 -2.41 1.80
H 1.70 -0.71 1.74
H -0.29 -1.54 -2.41
H -2.05 -1.25 -2.27
H 1.74 -0.21 -1.67
H 1.40 1.52 -1.48
H 2.21 0.63 -0.18
H -0.67 2.25 -0.12
H -2.05 1.87 1.88
H -1.38 0.17 2.03

Transition state (Å), 51.4 kcal/mol above it:
C 1.30 -1.01 1.49
C 0.50 -1.15 0.36
S -0.88 -2.19 0.33
C -1.32 -1.48 -1.29
O -0.89 -0.15 -1.29
C 0.21 0.07 -0.41
C 1.37 0.66 -1.19
C -0.22 1.18 0.73
C -1.61 1.49 0.99
S 0.12 0.59 2.37
H 1.34 -1.81 2.21
H 2.23 -0.45 1.38
H -0.82 -2.06 -2.07
H -2.40 -1.51 -1.42
H 1.70 -0.03 -1.96
H 1.06 1.59 -1.66
H 2.20 0.88 -0.52
H 0.34 2.08 0.50
H -2.03 2.46 0.76
H -2.27 0.70 1.31

Product (Å), at 2.7 kcal/mol:
C 1.09 -0.64 1.32
C 0.31 -0.92 0.09
S -1.12 -1.96 0.17
C -1.05 -2.00 -1.64
O -0.46 -0.78 -2.07
C 0.46 -0.38 -1.13
C 1.41 0.64 -1.62
C -0.52 1.47 1.87
C -1.77 1.91 2.01
S 0.06 0.02 2.66
H 1.52 -1.55 1.74
H 1.91 0.05 1.12
H -0.42 -2.83 -1.97
H -2.05 -2.08 -2.07
H 2.02 0.24 -2.43
H 0.85 1.49 -2.01
H 2.06 0.98 -0.83
H 0.21 2.03 1.30
H -2.07 2.85 1.57
H -2.51 1.34 2.56

Bond lengths, start to saddle to product (Å; atoms in order): C6–C8 1.52, 1.65, 3.66; C9–S10 1.82, 2.39, 2.71; C1–S10 3.42, 2.17, 1.82